Calculated barriers (gas phase, no zero-point energy; closed-shell steps only)

C=CCCC(=O)CCO
→ C=CCCC(=C)O.C=O: barrier 179 ± 2 kJ/mol
→ C=CCOC(=C)CCO: barrier 217 ± 2 kJ/mol
→ OC/C=C1/CCCCO1: barrier 253 ± 2 kJ/mol
→ C=CCCC(=O)C=C.O: barrier 265 ± 2 kJ/mol
→ OCCC1(O)CC=CC1: barrier 269 ± 2 kJ/mol
→ OCCC1=CCCCO1: barrier 280 ± 2 kJ/mol
→ C=CC/C=C(\O)CCO: barrier 308 ± 2 kJ/mol
→ C=CC=C.O=CCCO: barrier 319 ± 2 kJ/mol
→ C=CCCC(C)=O.C=O: barrier 396 ± 2 kJ/mol
→ O=C1CCCCC(O)C1: barrier 421 ± 2 kJ/mol

C=CC(=S)C(NO)C(C)=O
→ C=CC(=S)/C=C(\C)O.N=O: barrier 168 ± 3 kJ/mol
→ C=CC(=[SH+])C(N[O-])C(C)=O: barrier 171 ± 9 kJ/mol
→ C=CC(=S)[C@@H]1NO[C@@]1(C)O: barrier 224 ± 3 kJ/mol
→ C/C=C(S)\C(=N\O)C(C)=O: barrier 238 ± 3 kJ/mol
→ CC12CC3[C-](C1NO)[S+]3O2: barrier 273 ± 3 kJ/mol
→ C=C1OCCC(=S)C1NO: barrier 278 ± 3 kJ/mol